[1,4] hydrogen shift, calculated reaction energy and barrier (gas phase, electronic energies; closed-shell steps only)

(reaction energy, barrier; kJ/mol)
- OC(=C=S)CF → [O-]C(=C=[SH+])CF: 107 ± 2, 189 ± 9
- CC1C=CN1N → CC1CC=[N+]1[NH-]: 6 ± 2, 280 ± 2
- N=NC1=C=NCCC1 → N#[N+][C-]1C=NCCC1: -185 ± 2, 73 ± 2
- C/N=N\C(F)SN → C[N-]NC(F)[S+]=N: 147 ± 9, 212 ± 9
- CC1(C)CON=C(N)C1=N → CC1(C)CON=C([NH-])C1=[NH2+]: 143 ± 3, 144 ± 3
- C=C([C@H](C)[C@@H](C)O)N(O)C#N → C=C([C@H](C)[C@@H](C)O)N([O-])C#[NH+]: 124 ± 3, 303 ± 9
- CC(=O)CN=C=[NH+]C(C)=O → CC(=O)[NH2+]C#[N+]/C=C(/C)[O-]: 202 ± 3, 393 ± 3
- CO/C=C(\F)CF → C=[O+][CH-]C(F)CF: 186 ± 2, 261 ± 2
- CC#CC(=S)C(N)CC → CC=C=C([S-])C(=[NH2+])CC: 16 ± 3, 267 ± 3
- FC1=C(Br)CCN1S → FC1=[N+]([S-])CCC1Br: -31 ± 2, 201 ± 2
- C=CN1CC=C(C(C)=O)C1=C → C=C1/C(=C(\C)[O-])C=C/[N+]1=C\C: 76 ± 9, 209 ± 3
- CON1CCC=C1BNN → CON1CCC/C1=[BH-]\N=[NH2+]: 99 ± 3, 214 ± 3